Calculated reaction path (electronic energies, gas phase; ±0.6 kcal/mol)

C/C(C#CF)=C\C(O)O → C/C(C#CF)=C\C=O.O (loss of water)

Start (Å)
C -0.760 -0.624 -1.477
C 0.358 -0.498 -0.479
C 1.435 -1.431 -0.680
C 2.291 -2.243 -0.902
F 3.221 -3.097 -1.111
C 0.471 0.365 0.544
C -0.456 1.436 1.036
O -1.737 1.304 0.479
O -0.519 1.420 2.442
H -1.517 0.135 -1.336
H -0.349 -0.558 -2.484
H -1.218 -1.609 -1.384
H 1.376 0.316 1.137
H -0.039 2.419 0.804
H -2.275 1.998 0.867
H -0.774 0.530 2.706

Saddle point (Å), 44.1 kcal/mol above the start
C -0.808 -0.643 -1.409
C 0.376 -0.461 -0.504
C 1.424 -1.430 -0.663
C 2.261 -2.270 -0.850
F 3.170 -3.151 -1.028
C 0.550 0.509 0.414
C -0.385 1.613 0.736
O -1.585 1.706 0.214
O -1.032 1.279 2.294
H -1.461 0.221 -1.382
H -0.458 -0.831 -2.423
H -1.371 -1.524 -1.095
H 1.479 0.527 0.971
H 0.134 2.543 0.984
H -1.849 1.442 1.447
H -0.936 0.331 2.459

Product (Å), 0.4 kcal/mol from the start
C -0.596 -0.934 -1.447
C 0.723 -0.533 -0.850
C 1.898 -0.943 -1.553
C 2.846 -1.318 -2.187
F 3.870 -1.704 -2.843
C 0.867 0.170 0.297
C -0.240 0.641 1.129
O -1.417 0.378 0.943
O -2.281 1.806 3.244
H -1.283 -0.092 -1.464
H -0.453 -1.320 -2.452
H -1.065 -1.702 -0.834
H 1.861 0.418 0.640
H 0.043 1.277 1.981
H -2.264 1.289 2.427
H -2.999 2.427 3.128

Bond lengths, start to saddle to product (Å; atoms in order): C7–O9 1.41, 1.72, 3.16; O8–H15 0.96, 1.29, 1.94; O9–H15 2.43, 1.19, 0.97